Easiest reactions found, calculated (gas phase, no zero-point energy; relative to separate molecules; products in contact; ±2 kcal/mol)

reactant: CC1=[N+](S[O-])COC1=O.CCC1OC1=S
product: C=C1C(=O)OCN1S[O-].CCC1OC1=[SH+]
barrier: 41 kcal/mol
reaction energy: 35 kcal/mol